Calculated reactions and barriers (gas phase, no zero-point energy; relative to separate molecules; products apart, ions in contact; closed-shell steps only; machine-learned potential)

reactant: CC[C@:1]1([NH2:2])[C@](C)(CCl)[CH2:3]1
product: CC[C:1](C(C)(CCl)[CH3:3])=[NH:2]
bonds: broken C1–C3, N2–H4; formed C3–H4
barrier: 254 ± 9 kJ/mol
reaction energy: -52 ± 3 kJ/mol

reactant: C[C@]1(CCl)[C@@:2](N)([CH2:1]C)[CH2:3]1
product: CC(CCl)(/[C:2](N)=[CH:1]/C)[CH3:3]
bonds: broken C1–H4, C2–C3; formed C3–H4
barrier: 274 ± 3 kJ/mol
reaction energy: -39 ± 3 kJ/mol

reactant: CC(N)[C:3]#[C:4]Br.CC1=[N:1]BO[NH:2]1
product: CC1=[N:2]OB[N:1]1/[C:3](C(C)N)=[CH:4]/Br
bonds: broken N2–H5; formed N1–C3, H5–C4
barrier: 141 ± 4 kJ/mol
reaction energy: -237 ± 4 kJ/mol

reactant: CC(N)[C:3]#[C:4]Br.CC1=[N:1]BO[NH:2]1
product: CC1=[N:2]OB[N:1]1/[C:4](Br)=[CH:3]/C(C)N
bonds: broken N2–H5; formed N1–C4, H5–C3
barrier: 154 ± 4 kJ/mol
reaction energy: -237 ± 4 kJ/mol

reactant: CC(N)[C:2]#[C:3]Br.CC1=NBO[NH:1]1
product: CC1=NBO[N:1]1/[C:3](Br)=[CH:2]/C(C)N
bonds: broken N1–H4; formed N1–C3, H4–C2
barrier: 230 ± 4 kJ/mol
reaction energy: -167 ± 4 kJ/mol

reactant: CC1=C=[C:1](F)[O:2][C:3](=O)[NH:4]1
product: CC(C#[C:1]F)=[NH:4].O=[C:3]=[O:2]
bonds: broken C1–O2, C3–N4
barrier: 100 ± 3 kJ/mol
reaction energy: -3 ± 3 kJ/mol

reactant: C[C:1]1=C=C(F)[O:2][C:3](=O)[NH:4]1
product: C[C:1]#CC(F)=[O:2].O=[C:3]=[NH:4]
bonds: broken C1–N4, O2–C3
barrier: 115 ± 3 kJ/mol
reaction energy: -57 ± 3 kJ/mol

reactant: CC1=C=C(F)OC(=[O:1])[NH:2]1
product: CC1=C=C(F)OC([OH:1])=[N:2]1
bonds: broken N2–H3; formed O1–H3
barrier: 197 ± 3 kJ/mol
reaction energy: 51 ± 3 kJ/mol

reactant: C[C:1]1=[C:2]=C(F)OC(=O)[NH:3]1
product: C[CH:1]1[C:2]2=C(F)OC(=O)[N:3]12
bonds: broken N3–H4; formed C1–H4, C2–N3
barrier: 322 ± 3 kJ/mol
reaction energy: 89 ± 3 kJ/mol

reactant: C[C:1](=C=[O:2])[CH:3](C#N)[NH2:4]
product: C[C:1]#C[OH:2].N#C[CH:3]=[NH:4]
bonds: broken C1–C3, N4–H5; formed O2–H5
barrier: 226 ± 2 kJ/mol
reaction energy: 214 ± 2 kJ/mol

reactant: CC(=[C:1]=O)[CH:2]([NH2:3])[C:4]#[N:5]
product: CC1=[CH:2][C:4]([NH2:3])=[N:5][C:1]1=O
bonds: broken C2–N3; formed C1–N5, N3–C4
barrier: 328 ± 2 kJ/mol
reaction energy: -122 ± 2 kJ/mol

reactant: N/[CH:1]=C(/Br)[S:2][CH:3]1CC[CH2:4]1
product: C1C[CH:4]=[CH:3]1.N[CH2:1]C(Br)=[S:2]
bonds: broken S2–C3, C4–H5; formed C1–H5
barrier: 217 ± 3 kJ/mol
reaction energy: 130 ± 3 kJ/mol

reactant: N/[CH:1]=[C:2](/[Br:3])[S:4][CH:5]1CCC1
product: N[CH:1]([C:2](=[S:4])[CH:5]1CCC1)[Br:3]
bonds: broken C2–Br3, S4–C5; formed C1–Br3, C2–C5
barrier: 256 ± 3 kJ/mol
reaction energy: -23 ± 3 kJ/mol

reactant: Br/[C:2](=C/[NH2:1])SC1CCC1
product: Br[CH:2](C=[NH:1])SC1CCC1
bonds: broken N1–H3; formed C2–H3
barrier: 336 ± 3 kJ/mol
reaction energy: 9 ± 3 kJ/mol

reactant: C1[SiH2]C12[CH:1]=[CH:2]2.PC/[N:4]=C/C=[CH2:3]
product: PC[N:4]1C=C[CH2:3][C@H:2]2[C@]3(C[SiH2]3)[C@H:1]21
bonds: formed C1–N4, C2–C3
barrier: 33 ± 3 kJ/mol
reaction energy: -279 ± 3 kJ/mol

reactant: C1=CC12C[SiH2:1]2.C=C/[CH:2]=[N:3]/CP
product: C=C[CH2:2][N:3](CP)[SiH:1]1CC12C=C2
bonds: broken Si1–H4; formed Si1–N3, H4–C2
barrier: 164 ± 3 kJ/mol
reaction energy: -135 ± 3 kJ/mol

reactant: C1=CC12C[SiH2:1]2.PC/[N:3]=C/C=[CH2:2]
product: PC[N:3](/C=C/[CH3:2])[SiH:1]1CC12C=C2
bonds: broken Si1–H4; formed Si1–N3, H4–C2
barrier: 200 ± 3 kJ/mol
reaction energy: -156 ± 3 kJ/mol

reactant: C#C[C:1](NC)([CH3:2])[BH:3]OC
product: C#C/[C:1](=[NH+]\C)[BH-:3](OC)[CH3:2]
bonds: broken C1–C2; formed C2–B3
barrier: 126 ± 3 kJ/mol
reaction energy: 51 ± 3 kJ/mol

reactant: CO[BH:4][C:3](C)([C:2]#[CH:1])[NH:5]C
product: CO[BH:4][C:2](=[CH2:1])/[C:3](C)=[N:5]/C
bonds: broken C3–B4, N5–H6; formed C1–H6, C2–B4
barrier: 338 ± 9 kJ/mol
reaction energy: -107 ± 3 kJ/mol

reactant: COBC(C)([C:2]#[CH:1])[NH:3]C
product: COBC1(C)[C:2](=[CH2:1])[N:3]1C
bonds: broken N3–H4; formed C1–H4, C2–N3
barrier: 374 ± 3 kJ/mol
reaction energy: -2 ± 3 kJ/mol

reactant: CC(O)/C=C/[NH2:2].CC1=[C:1](Cl)C1=S
product: CC1=C([S-])[C@:1]1(Cl)[NH2+:2]/C=C/[C@H](C)O
bonds: formed C1–N2
barrier: 60 ± 4 kJ/mol
reaction energy: 20 ± 4 kJ/mol

reactant: CC(O)/[CH:3]=C/[NH2:4].CC1=C(Cl)[C:1]1=[S:2]
product: CC1=C(Cl)[C@@:1]1([SH:2])[C@@H:3](C=[NH:4])[C@H](C)O
bonds: broken N4–H5; formed C1–C3, S2–H5
barrier: 90 ± 4 kJ/mol
reaction energy: -49 ± 4 kJ/mol

reactant: CC(O)/[CH:3]=[CH:4]/N.C[C:1]1=C(Cl)C1=[S:2]
product: C[C@H](O)[C@@H:3]1[S:2]C2=C(Cl)[C@@:1]2(C)[C@H:4]1N
bonds: formed C1–C4, S2–C3
barrier: 97 ± 4 kJ/mol
reaction energy: -42 ± 4 kJ/mol

reactant: CCCC(Br)[NH2:2].N#C[NH:1]O
product: CCCC(Br)[NH3+:2].N#C[N-:1]O
bonds: broken N1–H3; formed H3–N2
barrier: 99 ± 3 kJ/mol
reaction energy: 69 ± 3 kJ/mol

reactant: CN1C=[CH:1]C[CH2:2]C1=O
product: C[N+]1=C[CH2:1]C[CH:2]=C1[O-]
bonds: broken C2–H3; formed C1–H3
barrier: 264 ± 2 kJ/mol
reaction energy: 161 ± 2 kJ/mol

reactant: C[N:1]1C=C[CH2:2]C[C:3]1=O
product: C/[N:1]=C/C=[CH:2]\C[CH:3]=O
bonds: broken N1–C3, C2–H4; formed C3–H4
barrier: 298 ± 2 kJ/mol
reaction energy: 146 ± 2 kJ/mol

reactant: CN1C=C[CH2:1][CH2:2]C1=O
product: C/[N+](=C/C=[CH2:1])C([O-])=[CH2:2]
bonds: broken C1–C2
barrier: 299 ± 2 kJ/mol
reaction energy: 243 ± 2 kJ/mol

reactant: C[N:1]1C(=[O:3])CCC=[CH:2]1
product: C/[N:1]=C1/CCC=[CH:2][O:3]1
bonds: broken N1–C2; formed C2–O3
barrier: 411 ± 9 kJ/mol
reaction energy: 91 ± 2 kJ/mol

reactant: CC[C:1](=[NH2+])N[BH-:2](C)C(Cl)NC
product: CC[C@@H:1](N)N[B:2](C)[C@H](Cl)NC
bonds: broken B2–H3; formed C1–H3
barrier: 150 ± 3 kJ/mol
reaction energy: -47 ± 3 kJ/mol

reactant: CN1C=[N:1]CC1.O=[C:2]=C=NO
product: CN1C=[N+:1]([C:2]([O-])=C=NO)CC1
bonds: formed N1–C2
barrier: -14 ± 3 kJ/mol
reaction energy: -40 ± 3 kJ/mol